Computed reactions, easiest found (electronic energies, gas phase; reactants and products apart; closed-shell steps only; ±0.6 kcal/mol)

product, barrier, reaction energy (kcal/mol)

**C=C=C/C=C/O.C[C@]12CN1[C@H]2F**
C=C/C=C\[C@H](O)[C@@]1(F)N2C[C@@]21C	43	-33  (addition)
C=C(/C=C\CO)[C@@]1(F)N2C[C@@]21C	54	-32  (addition)
C=C1C=C[C@H](O)C[C@@]2(C)[C@H](F)N12	58	-62
C=C(/C=C\CO)C[C@]12CN1[C@H]2F	58	-32  (addition)

**COC(=O)N(N)C(=N)N**
CO/C(O)=N/N.N#CN	56	+31
COC1(O)NC(=N)N1N	64	+28

**CCN(C=C=CCl)CN**
C=N.CC/N=C/C=C/Cl	39	+2
C=N.CCNC=C=CCl	62	+20
CCN1C=CC(Cl)NC1	70	-34
C=C.NCNC=C=CCl	81	+23  (loss of ethylene)